Calculated reactions (electronic energies, gas phase; reactants and products apart; machine-learned potential)

O=[N+](/C=[CH:1]/C1CO1)[O-:2].[SH2:3] → [O-]/[N+](=C/[C@H:1]([C@@H]1CO1)[SH:3])[OH:2] (addition): broken S3-H4; formed C1-S3, O2-H4; ΔE -30 ± 3 kJ/mol, activation energy 104 ± 3 kJ/mol

C(=C\[N+](=[O:1])[O-:2])/C1CO1.[SH2:3] → C(=C\N([O:1][SH:3])[OH:2])/C1CO1 (addition): broken S3-H4; formed O1-S3, O2-H4; ΔE 67 ± 3 kJ/mol, activation energy 145 ± 9 kJ/mol

* * *

N/[CH:1]=C/[N+]([O-])=[O:2].[SH2:3] → N[CH:1](/C=[N+](/[O-])[OH:2])[SH:3] (addition): broken S3-H4; formed C1-S3, O2-H4; ΔE 2 ± 2 kJ/mol, activation energy 82 ± 2 kJ/mol

N/[CH:1]=[CH:2]/[N+](=O)[O-].[SH2:3] → N[CH:1]([CH2:2][N+](=O)[O-])[SH:3] (addition): broken S3-H4; formed C1-S3, C2-H4; ΔE -61 ± 2 kJ/mol, activation energy 164 ± 2 kJ/mol

N/C=C/[N+:1](=O)[O-:2].[SH2:3] → N/C=C/[N+:1]([O-])([OH:2])[SH:3] (addition): broken S3-H4; formed N1-S3, O2-H4; ΔE 117 ± 2 kJ/mol, activation energy 168 ± 9 kJ/mol

N/C=C/[N+:1](=O)[O-:2].[SH2:3] → N/C=C/[N:1]=O.[O:2]=[SH2:3] (substitution at oxygen): broken N1-O2; formed O2-S3; ΔE 95 ± 2 kJ/mol, activation energy 312 ± 2 kJ/mol

* * *

COC/[CH:1]=[CH:2]/[N+](=O)[O-].[SH2:3] → COC[CH:1]([CH2:2][N+](=O)[O-])[SH:3] (addition): broken S3-H4; formed C1-S3, C2-H4; ΔE -96 ± 3 kJ/mol, activation energy 216 ± 3 kJ/mol

* * *

CC#C/[CH:1]=C/[N+]([O-])=[O:2].[SH2:3] → CC#C[CH:1](/C=[N+](/[O-])[OH:2])[SH:3] (addition): broken S3-H4; formed C1-S3, O2-H4; ΔE -9 ± 3 kJ/mol, activation energy 109 ± 3 kJ/mol

* * *

CS(=O)(=O)/[CH:1]=C/[N+](=O)[O-:2].[SH2:3] → CS(=O)(=O)[CH:1](/C=[N+](/[O-])[OH:2])[SH:3] (addition): broken S3-H4; formed C1-S3, O2-H4; ΔE -52 ± 3 kJ/mol, activation energy 102 ± 3 kJ/mol

CS(=O)(/C=[CH:1]/[N+](=O)[O-])=[O:2].[SH2:3] → CS(=O)(=C[CH:1]([N+](=O)[O-])[SH:3])[OH:2] (addition): broken S3-H4; formed C1-S3, O2-H4; ΔE 59 ± 3 kJ/mol, activation energy 132 ± 3 kJ/mol

CS(=O)(=O)/C=C/[N+:1](=O)[O-:2].[SH2:3] → CS(=O)(=O)/C=C/[N+:1]([O-])([OH:2])[SH:3] (addition): broken S3-H4; formed N1-S3, O2-H4; ΔE 91 ± 3 kJ/mol, activation energy 165 ± 9 kJ/mol

CS(=O)(=O)/C=C/[N+](=[O:1])[O-:2].[SH2:3] → CS(=O)(=O)/C=C/N([O:1][SH:3])[OH:2] (addition): broken S3-H4; formed O1-S3, O2-H4; ΔE 45 ± 3 kJ/mol, activation energy 174 ± 9 kJ/mol

CS(=O)(=O)/C=C/[N+:1](=O)[O-:2].[SH2:3] → CS(=O)(=O)/C=C/[N:1]=O.[O:2]=[SH2:3] (substitution at oxygen): broken N1-O2; formed O2-S3; ΔE 115 ± 3 kJ/mol, activation energy 340 ± 3 kJ/mol

* * *

O=[N+]([O-])/[CH:2]=[CH:1]\Br.O[BH2:3] → O=[N+]([O-])[CH:2]([CH2:1]Br)[BH:3]O (addition): broken B3-H4; formed C1-H4, C2-B3; ΔE -179 ± 2 kJ/mol, activation energy 75 ± 2 kJ/mol

O=[N+](/C=[CH:1]\Br)[O-:2].[BH2:3][OH:4] → [O-][N+]1=C[CH:1](Br)[OH+:4][BH2-:3][O:2]1 ([4+2] cycloaddition): formed C1-O4, O2-B3; ΔE -11 ± 2 kJ/mol, activation energy 78 ± 2 kJ/mol

O[BH2:4].[O-][N+:2](/[CH:1]=C\Br)=[O:3] → BrC=[CH2:1].O=[N:2][O:3][BH:4]O (exchange): broken C1-N2, B4-H5; formed C1-H5, O3-B4; ΔE -197 ± 2 kJ/mol, activation energy 109 ± 2 kJ/mol

B[OH:3].[O-][N+](/C=[CH:1]\Br)=[O:2] → B[O:3][CH:1](Br)/C=[N+](/[O-])[OH:2] (addition): broken O3-H4; formed C1-O3, O2-H4; ΔE -28 ± 2 kJ/mol, activation energy 138 ± 2 kJ/mol